Easiest computed reactions found for OCN=C=S, by partner (gas phase, no zero-point energy; relative to separate molecules; products apart, ions in contact; from a machine-learned potential, ±0.5 kcal/mol)

| partner | products | barrier (kcal/mol) | reaction energy (kcal/mol) |
|---|---|---|---|
| hydrogen bromide | OC/N=C(/S)Br | 17.7 | -0.2 |
| acetic acid | CC(O)(O)OCN=C=S | 37.7 | 0.7 |
| methylamine | C=O.C[NH3+].N#C[S-] | 8.5 | -3.5 |
| pyrrole | OCN1C(=S)[C@H]2C=C[C@@H]1N2 | 29.4 | 6.8 |
| phosphine | OCNC(P)=S | 52.9 | -18.9 |
| formonitrile oxide | OC/N=c1\oncs1 | 11.0 | -34.8 |
| dimethylamine | C=O.C[NH2+]C.N#C[S-] | 0.6 | -6.6 |
| vinyl alcohol | O=CC/C(S)=N\CO | 24.1 | -11.2 |
| methanethiol | CS/C(S)=N\CO | 30.9 | -5.8 |
| hydrogen chloride | C=O.Cl.N=C=S | 19.6 | 16.4 |
| pyridine | C=O.N#C[S-].c1cc[nH+]cc1 | 11.5 | 3.3 |
| methanol | CO/C(S)=N/CO | 30.6 | -8.0 |